Calculated relative energies of isomers, kJ/mol (gas phase, no zero-point energy; best shapes found)

CC(C)C1=C[C@@H]2CC=C[C@H]12 < C#CC/C=C/C(=C)C(C)C < C#CC/C=C\C(=C)C(C)C < C#CCC1C=C(C(C)C)C1 < CC(C)[C@@H]1C[C@H]2C=C=C[C@H]21
0, 94 ± 2, 109 ± 2, 126 ± 2, 246 ± 9

C=Nc1c(O)nsc1C < C=Nc1c(C)s[nH]c1=O < C=NC1C([O-])=N[S+]=C1C < C#[N+]C1=C([O-])NSC1C < C=NC1=C([O-])[NH2+]SC1=C < C=NC1(C(C)=S)NC1=O
0, 7 ± 3, 138 ± 3, 173 ± 3, 187 ± 3, 190 ± 3

C=C/C=C/CC(C)=O < CC(=O)CC1C=CC1 < C=C1C[C@H]2C[C@H](C2)O1 < C[C@@H]1C[C@H]2C=C[C@H]2O1 < C=C(O)CC1C=CC1 < C[C@@]1(O)C[C@@H]2C=C[C@@H]21
0, 47 ± 1, 50 ± 1, 55 ± 1, 96 ± 1, 114 ± 1

CN=C=CC(=O)S < C[N+]([S-])=C=CC=O < CN=C=CC1OS1
0, 172 ± 2, 179 ± 2

CC/C(C)=C(\F)SN < C=C(CC)C(F)SN < CCC(C)C(F)=S=N
0, 9 ± 2, 104 ± 2

C=C/C=C/C(=C)CO < C=C/C=C\C(=C)CO < C=CC1C=C(CO)C1
0, 17 ± 1, 61 ± 1

Cc1nc[nH]c1/C=C\P < Cc1[nH]cnc1/C=C\P < CC1=NCN/C1=C\C=P < CC1=NCN=C1/C=C\P
0, 6 ± 3, 55 ± 3, 61 ± 3

CSC1CCCOC1 < CSC(C)CCC=O < C=C(CCCO)SC < C=CCC(CO)SC
0, 3 ± 2, 53 ± 2, 55 ± 2

C/C=N/CC=C=NC < C=NC#CCNCC < CCN1CC1=C=NC < C=C(C#[N+]C)[N-]CC < C/C=[N+]1\C[C-]1/C=N\C
0, 77 ± 2, 126 ± 2, 148 ± 2, 190 ± 2

C=C(C)C(=C)/C=C/C(=O)O < C=C(C)C1=CC(C(=O)O)C1 < C=C(C)[C@@H]1[C@@H]2[C@@H](C(=O)O)[C@H]12 < CC(C)=C1[C@@H]2[C@@H](C(=O)O)[C@H]12 < CC1=C2C[C@@H]3[C@H]2[C@]3(O)OC1
0, 29 ± 2, 116 ± 2, 138 ± 2, 283 ± 2